Reactions found by calculation (electronic energies, gas phase; relative to separate molecules; machine-learned potential, ±0.6 kcal/mol)

reactant: C1[C@@H]2[C@H]1[C@H:4]2N=[CH2:3].CC(N)[C:1](N)=[NH:2]
product: C[C@H](N)[C:1](N)([NH2:2])[CH2:3]/N=[C:4]1\[C@@H]2C[C@@H]21
bonds: broken C4-H5; formed C1-C3, N2-H5
barrier: 43.2 kcal/mol
reaction energy: -7.4 kcal/mol

reactant: C#CCC[C:1](=[OH+])O[BH3-:2]
product: C#CCC[CH:1](O)O[BH2:2]
bonds: broken B2-H3; formed C1-H3
barrier: 20.8 kcal/mol
reaction energy: -18.0 kcal/mol

reactant: [OH+]=[C:1](CC[C:2]#[CH:3])O[BH3-:4]
product: O[C:1]1(O[BH2:4])CC[C:2]1=[CH2:3]
bonds: broken B4-H5; formed C1-C2, C3-H5
barrier: 37.7 kcal/mol
reaction energy: -25.7 kcal/mol

reactant: [OH+]=C(CC[C:1]#[CH:2])O[BH3-:3]
product: [OH+]=C1CC[C:1](=[CH2:2])[BH2-:3]O1
bonds: broken B3-H4; formed C1-B3, C2-H4
barrier: 55.8 kcal/mol
reaction energy: -36.4 kcal/mol

reactant: [BH3-][O:2]C(=[OH+])[CH2:1]CC#C
product: [BH3-][OH+:2]/C(O)=[CH:1]\CC#C
bonds: broken C1-H3; formed O2-H3
barrier: 82.6 kcal/mol
reaction energy: 30.7 kcal/mol